Easiest calculated reactions found for CCC#N, by partner (gas phase, no zero-point energy; relative to separate molecules; closed-shell steps only)

barrier and reaction energy in eV
ozone → CCC1=NOOO1   0.81 ± 0.02   -0.82 ± 0.02
hydrogen bromide → CCC(=N)Br   1.27 ± 0.02   -0.22 ± 0.02
1,3-butadiene → CCC1=NCC=CC1   1.32 ± 0.02   -0.89 ± 0.02
furan → CCC1=N[C@H]2C=C[C@@H]1O2   1.52 ± 0.03   0.68 ± 0.03
2-methoxybutadiene → CCC1=NCC(OC)=CC1   1.58 ± 0.03   -0.90 ± 0.03
hydrogen sulfide → CCC(=N)S   2.10 ± 0.02   -0.20 ± 0.02
methanethiol → CCC(=N)SC   2.18 ± 0.02   -0.40 ± 0.02
silane → CC/C=N/[SiH3]   2.24 ± 0.02   -0.80 ± 0.02
ethanol → CCOC(=N)CC   2.25 ± 0.02   -0.51 ± 0.02
water → CCC(=N)O   2.43 ± 0.02   -0.36 ± 0.02